Loss of fluoride: 4 computed examples (gas phase, no zero-point energy; products in contact; machine-learned potential, ±0.4 kcal/mol)

barrier, reaction energy in kcal/mol
[O-]OCF | C1OO1.[F-] | 14.9 | 7.5
[O-]OCC(F)F | FC1COO1.[F-] | 22.6 | 4.9
[O-]OCOC(F)(F)F | FC1(F)OCOO1.[F-] | 45.4 | 16.4
[O-]OCCF | C1COO1.[F-] | 15.6 | 3.1